Easiest reactions found, calculated (electronic energies, gas phase; products apart; ±0.7 kcal/mol)

From CN(P)C1(Cl)CC=C([SiH3])O1

| product | barrier (kcal/mol) | reaction energy (kcal/mol) | kind |
|---|---|---|---|
| CN(P)c1ccc([SiH3])o1.Cl | 14.1 | 2.7 | loss of hydrogen chloride |
| C/N=C1\CC=C([SiH3])O1.PCl | 28.3 | 6.0 |  |
| CN1P[C@@H]2C[C@@]1(Cl)O[C@H]2[SiH3] | 59.5 | -3.5 |  |
| C/N=C(/Cl)C/C=C(/[SiH3])OP | 60.0 | 10.9 |  |
| CNP.[SiH3]c1ccc(Cl)o1 | 66.8 | 12.0 |  |
| CN(P)C(Cl)/C=C\C(=O)[SiH3] | 72.3 | 14.4 |  |
| CN(P)/C(Cl)=C\CC(=O)[SiH3] | 79.5 | 13.2 |  |